Loss of isocyanic acid, calculated (gas phase, electronic energies; products apart; closed-shell steps only)

barrier, reaction energy in kJ/mol
CN(CC(N)=O)C(=O)CCC(=O)O → CN(C)C(=O)CCC(=O)O.N=C=O: 380 ± 4, 86 ± 4
CN(CC=O)C(=O)CC(N)=O → CC(=O)N(C)CC=O.N=C=O: 370 ± 3, 70 ± 3
NC([O-])=C=[N+]=O → N=C=O.[C-]#[N+]O: 197 ± 2, 122 ± 2
C=C(SC(=S)CC)C(N)=O → C=CSC(=S)CC.N=C=O: 332 ± 3, 70 ± 3
COC(=N)OC(=O)F → COC(=O)F.N=C=O: 199 ± 2, -26 ± 2
CN(CC(N)=O)C(=O)COC(F)(F)F → CN(C)C(=O)COC(F)(F)F.N=C=O: 372 ± 4, 77 ± 4
CN(CC=O)C(=O)CC(N)=O → C=C(O)N(C)CC=O.N=C=O: 207 ± 3, 174 ± 3
NC([O-])=C=[N+]=O → C#[N+][O-].N=C=O: 244 ± 2, 60 ± 2
CN(CC(F)F)C(=O)CC(N)=O → CC(=O)N(C)CC(F)F.N=C=O: 368 ± 4, 68 ± 4
C/C=C/OC(N)=O → CCC=O.N=C=O: 222 ± 2, 51 ± 2
COC(=O)CN(C)C(=O)CC(N)=O → C=C(O)N(C)CC(=O)OC.N=C=O: 208 ± 4, 175 ± 4
COCOOC#N → COC=O.N=C=O: 42 ± 2, -402 ± 2